Computed reactions, easiest found (electronic energies, gas phase; relative to separate molecules; products apart, ions in contact; closed-shell steps only; machine-learned potential)

Start: CCC#C/C(=C/O)COC
- C=C(C#CCC)C=O.CO: barrier 1.41 ± 0.02 eV, ΔE +0.46 ± 0.02 eV

---

Start: C=C(ON)/C(N)=N/C
- C=C1ONC1(N)NC: barrier 1.90 ± 0.03 eV, ΔE +0.55 ± 0.02 eV
- C=C=C(N)NC.N=O: barrier 2.71 ± 0.03 eV, ΔE +2.26 ± 0.03 eV
- C=C=C(N)[N-]C.[NH2+]=O: barrier 2.94 ± 0.09 eV, ΔE +2.89 ± 0.09 eV

---

Start: N#CC1=NCC1=O.SC1=CCC=N1
- N=C(C1=NCC1=O)C1CC=NC1=S: barrier 0.99 ± 0.04 eV, ΔE -0.86 ± 0.04 eV
- N#C[C@@]1([C@]2(S)CCC=N2)N=CC1=O: barrier 1.49 ± 0.04 eV, ΔE -1.01 ± 0.04 eV
- N#CC1=NCC(=O)[SH+]C2=N[CH-]CC12: barrier 1.77 ± 0.10 eV, ΔE +0.61 ± 0.04 eV
- N#CC1=N[C@@H]([C@@H]2CCC(S)=N2)C1=O: barrier 2.04 ± 0.04 eV, ΔE -1.28 ± 0.04 eV

---

Start: C=CN(C)C.O=C=O
- CN(C)C1CC(=O)O1: barrier 1.01 ± 0.02 eV, ΔE +0.45 ± 0.02 eV
- [CH2-]/[N+](C)=C\CC(=O)O: barrier 1.76 ± 0.02 eV, ΔE +1.40 ± 0.02 eV
- CN(C)/C=C\C(=O)O: barrier 2.31 ± 0.03 eV, ΔE +0.12 ± 0.02 eV
- C=COC(=O)N(C)C: barrier 2.64 ± 0.02 eV, ΔE +0.39 ± 0.02 eV
- C/N=C/CC(=O)OC: barrier 3.60 ± 0.02 eV, ΔE +0.29 ± 0.02 eV
- CN(C)/C=C\OC=O: barrier 4.54 ± 0.02 eV, ΔE +1.00 ± 0.02 eV

---

Start: C=C=C1N[C@@H](C)O[C@H]1C
- C=C=C(/N=C/C)C(C)O: barrier 2.88 ± 0.03 eV, ΔE +0.28 ± 0.03 eV
- C.C=C=C1N=COC1C: barrier 4.08 ± 0.03 eV, ΔE +0.30 ± 0.03 eV

---

Start: C/C=C(\O)C(=N)CC
- CCC(=N)C(=O)CC: barrier 3.12 ± 0.02 eV, ΔE -0.13 ± 0.02 eV
- C=C/C(O)=C(/N)CC: barrier 3.67 ± 0.03 eV, ΔE +0.39 ± 0.02 eV
- C/C=C\O.CCC#N: barrier 4.47 ± 0.09 eV, ΔE +0.68 ± 0.02 eV

---

Start: C#CNCC(CN)(CF)OC
- NCC1(CF)CN[C]CCO1: barrier 2.55 ± 0.09 eV, ΔE -0.20 ± 0.03 eV
- CO[C@@]1(CN)CN[C]C[C@@H]1F: barrier 2.57 ± 0.09 eV, ΔE -0.35 ± 0.03 eV
- C#CN/C=C(\CN)CF.CO: barrier 3.00 ± 0.03 eV, ΔE +0.46 ± 0.03 eV
- C#CNC/C(=C/F)CN.CO: barrier 3.22 ± 0.03 eV, ΔE +0.82 ± 0.03 eV
- CO[C@@]1(CN)CN[C][C@H](F)C1: barrier 3.27 ± 0.03 eV, ΔE -0.25 ± 0.03 eV

---

Start: C/N=C(/SC)C(C)CO
- C/C=C(/NC)SC.C=O: barrier 1.82 ± 0.03 eV, ΔE +1.13 ± 0.03 eV
- C=C(C)/C(=N\C)SC.O: barrier 3.00 ± 0.03 eV, ΔE +0.45 ± 0.03 eV
- C.C=N/C(=C/CO)SC: barrier 3.73 ± 0.03 eV, ΔE +1.15 ± 0.03 eV
- C=N/C(=C\C)SC.CO: barrier 3.82 ± 0.09 eV, ΔE +1.26 ± 0.03 eV
- C=O.CC/C(=N\C)SC: barrier 4.03 ± 0.03 eV, ΔE +0.83 ± 0.03 eV

---

Start: CNC(O)(S)CO
- CNC(=O)CO.S: barrier 0.70 ± 0.02 eV, ΔE -0.30 ± 0.02 eV
- C[NH2+]C(O)([S-])CO: barrier 1.25 ± 0.02 eV, ΔE +0.24 ± 0.02 eV
- CNC(=S)CO.O: barrier 1.39 ± 0.02 eV, ΔE -0.22 ± 0.02 eV
- CN.O=C(S)CO: barrier 1.55 ± 0.02 eV, ΔE +0.29 ± 0.02 eV
- C/N=C(\S)CO.O: barrier 2.18 ± 0.02 eV, ΔE +0.26 ± 0.02 eV

---

Start: CC1(P)SC1=O.COSC(C)F
- COS[C@@](C)(P)C(=O)S[C@@H](C)F: barrier 1.80 ± 0.09 eV, ΔE -1.07 ± 0.04 eV

---

Start: N=CC(CO)N1OCC1=N
- C=O.N=C/C=N/C(=N)CO: barrier 1.76 ± 0.03 eV, ΔE -1.17 ± 0.03 eV
- C=O.N=C1CON1/C=C\N: barrier 2.05 ± 0.03 eV, ΔE +0.76 ± 0.03 eV
- N[C@@]12CON1[C@@H](CO)C=N2: barrier 2.16 ± 0.03 eV, ΔE -0.73 ± 0.03 eV
- N=C=CONC(C=N)CO: barrier 3.83 ± 0.03 eV, ΔE +0.72 ± 0.03 eV

---

Start: CSC1=CNS1.O=C(F)C1=NN(S)S1
- CSC1=CN(/C(=N\N(S)S)C(=O)F)S1: barrier 1.83 ± 0.04 eV, ΔE -0.44 ± 0.04 eV